Lowest calculated barriers found (electronic energies, gas phase; reactants and products apart)

product, barrier, reaction energy (kJ/mol)

Reactions of BN(C)C([O-])=C=[SH+]
CN1BC(S)C1=O	41 ± 2	-218 ± 2
BN(C)C(O)=C=S	75 ± 9	-54 ± 2  ([1,4] hydrogen shift)
BN1CC(S)C1=O	90 ± 2	-177 ± 2
BN(C)C(S)=C=O	90 ± 2	-101 ± 2  ([1,2] shift of a group)

---

Reactions of C#CC(O)(SN)N(C)C#CC
CN=C=C(C)C=C=C(O)SN	149 ± 3	-88 ± 3  ([3,3] sigmatropic shift)
C#CC(=O)SN.CC=C=NC	154 ± 3	-37 ± 3
C#CC(=O)SN.CC#CNC	183 ± 3	15 ± 3
C#C.CC#CN(C)C(=O)SN	219 ± 3	-34 ± 3  (loss of acetylene)

---

Reactions of BSCC=S.C/N=N\S
BS/C=C/SN(C)NS	117 ± 3	-21 ± 3  (addition)